Calculated reactions (gas phase, electronic energies; closed-shell steps only)

CC1(C)COC(=[C:1]=O)C1=[C:2]=S>>CC1(C)COC2=C1[C:2](=S)[C:1]2=O
formed C1–C2
Ea = 21.4 ± 0.8 kcal/mol

C[C:2]1([CH3:1])COC(=[C:3]=O)[C:4]1=C=S>>C[C:2](COC([CH:3]=O)=[C:4]=C=S)=[CH2:1]
broken C1–H5, C2–C4; formed C3–H5
Ea = 63.2 ± 0.9 kcal/mol

CC1(C)C(=[C:4]=S)[C:3](=C=O)[O:2][CH2:1]1>>CC(C)(C(=[C:3]=C=O)[CH:4]=S)[CH:1]=[O:2]
broken C1–H5, O2–C3; formed C4–H5
Ea = 69.5 ± 2.2 kcal/mol

---

O=N[CH:1]1C2=C(O)NC[N:2]21>>[O-]/N=[CH:1]/C1=[N:2]C[NH+]=C1O
broken C1–N2
Ea = 12.7 ± 0.6 kcal/mol

O=NC1N2CNC([OH:2])=[C:1]12>>O=N[C@@H]1N2CNC(=[O:2])[C@H:1]12
broken O2–H3; formed C1–H3
Ea = 27.2 ± 0.6 kcal/mol

O=[N:1]C1C2=C(O)[NH:2]CN21>>[O-][NH:1]C1C2=[N+]1C[N:2]=C2O
broken N2–H3; formed N1–H3
Ea = 30.5 ± 0.7 kcal/mol

---

CS[C@H](C)[C@:1](C=N)([NH2:2])[O:3][SiH3]>>CSC(C)[C:1](C=N)=[NH:2].[SiH3][OH:3]
broken C1–O3, N2–H4; formed O3–H4
Ea = 40.1 ± 0.7 kcal/mol

---

CCCC(C)/C=[C:1](\[CH3:2])[Cl:3]>>CCCC(C)C=[C:1]=[CH2:2].[ClH:3]
broken C1–Cl3, C2–H4; formed Cl3–H4
Ea = 69.3 ± 0.6 kcal/mol

CCC[CH:1](/C=C(/Cl)[CH3:3])[CH3:2]>>CCC/[CH:1]=C/C(Cl)=[CH2:3].[CH4:2]
broken C1–C2, C3–H4; formed C2–H4
Ea = 78.9 ± 2.1 kcal/mol

CC(CC[CH3:1])/[CH:2]=[C:3](\C)Cl>>C[C@@H]1CC[CH2:1][C@:3](C)(Cl)[CH2:2]1
broken C1–H4; formed C1–C3, C2–H4
Ea = 107.0 ± 0.6 kcal/mol

---

CC(=C[CH:2](ON)[Cl:3])[CH3:1]>>CC(/C=[CH:2]/ON)=[CH2:1].[ClH:3]
broken C1–H4, C2–Cl3; formed Cl3–H4
Ea = 39.5 ± 0.6 kcal/mol

C[C:1](C)=C[CH:2](Cl)[O:3][NH2:4]>>C[CH:1](C)/C=[CH:2]/Cl.[O:3]=[NH:4]
broken C2–O3, N4–H5; formed C1–H5
Ea = 52.8 ± 0.6 kcal/mol

CC(C)=C[CH:1](Cl)O[NH2:2]>>CC(C)=C[C-:1](Cl)O[NH3+:2]
broken C1–H3; formed N2–H3
Ea = 66.8 ± 0.6 kcal/mol

---

C=C1OC=CC(=[O:1])[CH:2]1C>>C=C1OC=CC([OH:1])=[C:2]1C
broken C2–H3; formed O1–H3
Ea = 69.3 ± 0.4 kcal/mol

C=[C:1]1[O:2]C=C[C:3](=O)[CH:4]1C>>C=[C:1]=[CH:4]C.O=[C:3]=CC=[O:2]
broken C1–O2, C3–C4
Ea = 70.5 ± 0.4 kcal/mol

C=C1OC=[CH:1][C:2](=O)[CH:3]1C>>C=C(OC=[CH2:1])[C:3](C)=[C:2]=O
broken C1–C2, C3–H4; formed C1–H4
Ea = 73.2 ± 0.4 kcal/mol

C=C1O[CH:1]=C[C:2](=O)[CH:3]1[CH3:4]>>C=C(O[CH2:1]C=[C:2]=O)[CH:3]=[CH2:4]
broken C2–C3, C4–H5; formed C1–H5
Ea = 83.7 ± 0.5 kcal/mol

C=C1OC=C[C:1](=O)[CH:2]1[CH3:3]>>C=C(O/C=C\[CH:1]=O)[CH:2]=[CH2:3]
broken C1–C2, C3–H4; formed C1–H4
Ea = 89.0 ± 0.5 kcal/mol

---

COC[C@]1(C)[C@@H:1](C)[C@H:2]1[CH3:3]>>COCC(C)([CH2:1]C)[CH:2]=[CH2:3]
broken C1–C2, C3–H4; formed C1–H4
Ea = 77.4 ± 2.0 kcal/mol

---

CC(=[C:1]=O)[CH:2]1C[CH2:3][S:4]1>>C/C([CH:1]=O)=[CH:2]/C[CH:3]=[S:4]
broken C2–S4, C3–H5; formed C1–H5
Ea = 43.1 ± 0.6 kcal/mol

CC(=C=O)[CH:1]1[CH2:2][CH2:3][S:4]1>>CC(=C=O)[CH:1]=[S:4].[CH2:2]=[CH2:3]
broken C1–C2, C3–S4
Ea = 60.2 ± 2.1 kcal/mol

C[C:1](C1SC[CH2:3]1)=[C:2]=O>>C[C@@:1]1([CH:2]=O)[C@@H]2SC[C@@H:3]21
broken C3–H4; formed C1–C3, C2–H4
Ea = 62.3 ± 2.1 kcal/mol

C[C:1](=C=[O:2])[CH:3]1SC[CH2:4]1>>C1S[CH:3]=[CH:4]1.C[C:1]#C[OH:2]
broken C1–C3, C4–H5; formed O2–H5
Ea = 71.0 ± 0.6 kcal/mol

CC(=C=O)[CH:1]1[CH2:2]C[S:3]1>>CC(=C=O)/[CH:1]=[CH:2]/C[SH:3]
broken C1–S3, C2–H4; formed S3–H4
Ea = 86.1 ± 0.6 kcal/mol

---

C=C1CC[C:3](C)([N:2]=[CH2:1])C1=[O:4]>>C=C1CC[C:3](C)=C1[OH:4].[CH:1]#[N:2]
broken C1–H5, N2–C3; formed O4–H5
Ea = 45.8 ± 0.8 kcal/mol

---

CS[C:1](C[OH:2])=[C:3](C)C>>CS[C:1]1([CH:3](C)C)C[O:2]1
broken O2–H4; formed C1–O2, C3–H4
Ea = 63.7 ± 0.6 kcal/mol

C[C:3](C)=C(CO)[S:2][CH3:1]>>C[C:3](C)(C(CO)=[S:2])[CH3:1]
broken C1–S2; formed C1–C3
Ea = 63.8 ± 2.1 kcal/mol

CSC(=C(C)[CH3:3])[CH2:1][OH:2]>>CSC(C(C)=[CH2:3])=[CH2:1].[OH2:2]
broken C1–O2, C3–H4; formed O2–H4
Ea = 64.9 ± 0.6 kcal/mol

CC(=C(CO)[S:2][CH3:1])[CH3:3]>>CC(C(CO)=[S:2])=[CH2:3].[CH4:1]
broken C1–S2, C3–H4; formed C1–H4
Ea = 66.5 ± 2.1 kcal/mol

CC(C)=[C:2]([S:1]C)[CH2:3]O>>CC(C)=[C:2]=[CH:3]O.C[SH:1]
broken S1–C2, C3–H4; formed S1–H4
Ea = 87.6 ± 0.6 kcal/mol

CS[C:1](=C(C)C)[CH2:2][OH:3]>>CS[CH:1]=C(C)C.[CH2:2]=[O:3]
broken C1–C2, O3–H4; formed C1–H4
Ea = 97.8 ± 0.6 kcal/mol

---

C=CCC1=C[CH:1](C)[S:2]1>>C=CCC(/C=[CH:1]/C)=[S:2]
broken C1–S2
Ea = 25.3 ± 0.6 kcal/mol

CC1S[C:3]([CH2:2]C=[CH2:1])=[CH:4]1>>C[C@H]1S[C@H:3]2[CH:2]=C[CH2:1][C@@H:4]12
broken C2–H5; formed C1–C4, C3–H5
Ea = 66.8 ± 0.6 kcal/mol

CC1SC([CH2:3][CH:2]=[CH2:1])=[CH:4]1>>CC1SC(=[CH2:3])[CH2:4]1.[CH:1]#[CH:2]
broken C1–H5, C2–C3; formed C4–H5
Ea = 69.2 ± 0.6 kcal/mol

C=C[CH2:1][C:2]1=CC(C)[S:3]1>>C=C[CH:1]=[C:2]=CC(C)[SH:3]
broken C1–H4, C2–S3; formed S3–H4
Ea = 72.5 ± 2.1 kcal/mol

C=CCC1=[CH:1][CH:2]([CH3:3])[S:4]1>>C=CCC([CH2:1][CH:2]=[CH2:3])=[S:4]
broken C2–S4, C3–H5; formed C1–H5
Ea = 76.7 ± 0.6 kcal/mol

---

C=C[C@]1(C)C[C@H:1]([OH:2])[NH:3]N1C>>C=CC(C)(C[CH:1]=[O:2])N(C)[NH2:3]
broken C1–N3, O2–H4; formed N3–H4
Ea = 41.0 ± 0.7 kcal/mol

C=C[C@@]1(C)N(C)N[C@@H:2]([OH:3])[CH2:1]1>>C=CC1(C)N(C)N[CH:2]=[CH:1]1.[OH2:3]
broken C1–H4, C2–O3; formed O3–H4
Ea = 61.5 ± 0.7 kcal/mol

C=[CH:1][C@]1(C)C[C@H](O)N[N:2]1C>>C=[C-:1]C1(C)CC(O)N[NH+:2]1C
broken C1–H3; formed N2–H3
Ea = 61.9 ± 0.7 kcal/mol

C=C[C@]1(C)C[C@H](O)[NH:1][N:2]1[CH3:3]>>C=C[C@](C)(C[C@H](O)[NH2:1])[N:2]=[CH2:3]
broken N1–N2, C3–H4; formed N1–H4
Ea = 80.5 ± 0.7 kcal/mol